Loss of acetylene, calculated barrier and reaction energy (gas phase, electronic energies; products apart; closed-shell steps only; from a machine-learned potential)

(barrier, reaction energy; kcal/mol)
C=CC(O)(BN)C(=O)Cl>>C#C.NB/C(O)=C(/O)Cl  72.6 ± 0.6  50.8 ± 0.6
C=CC(=C=O)N=C=O>>C#C.O=C=NC#CO  90.0 ± 0.6  73.8 ± 0.6
C=CCC#CCO>>C#C.C=C=CCO  71.8 ± 0.3  38.2 ± 0.3
C=C/C(=N\SC)C(F)=C(C)C>>C#C.CSN=C=C(F)C(C)C  87.8 ± 0.8  59.6 ± 0.8
C=CC(OC)(SC)C(=O)CC>>C#C.CC/C(O)=C(/OC)SC  75.2 ± 0.8  50.2 ± 0.8
C=COC1=C(C)N(C)C1>>C#C.CC1C(=O)CN1C  57.5 ± 0.7  15.7 ± 0.6